Calculated reactions, lowest barriers found (gas phase, electronic energies; reactants and products apart; ±0.6 kcal/mol)

O=C(O)CC1=CCC1.c1ccoc1
1. O=C(O)CC1=CC[C@@H]1[C@@H]1CC=CO1; Ea = 38 kcal/mol   ΔE -10 kcal/mol
2. O=C(O)/C=C1\CC[C@@H]1[C@@H]1C=COC1; Ea = 38 kcal/mol   ΔE -12 kcal/mol
3. O=C(CC1=CCC1)OC1C=COC1; Ea = 39 kcal/mol   ΔE 2 kcal/mol

C=P(C)(C)C.FC1=CCC1
1. CP(C)(C)(F)CC1=CCC1; Ea = 18 kcal/mol   ΔE -48 kcal/mol
2. CP(C)(C)(C)C1CC=C1F; Ea = 30 kcal/mol   ΔE 1 kcal/mol
3. CP1(C)(C)CC2CCC21F; Ea = 30 kcal/mol   ΔE -13 kcal/mol
4. CP(C)(C)(C)C1(F)C=CC1; Ea = 43 kcal/mol   ΔE 2 kcal/mol

BC.CCC1=CCC1
1. B[C@@H]1CC[C@@]1(C)CC; Ea = 13 kcal/mol   ΔE -25 kcal/mol
2. B[C@@]1(CC)CC[C@H]1C; Ea = 15 kcal/mol   ΔE -24 kcal/mol
3. CBC1CC=C1CC.[H][H]; Ea = 30 kcal/mol   ΔE 1 kcal/mol
4. CBC/C(=C\C)CC; Ea = 43 kcal/mol   ΔE -43 kcal/mol
5. CBC1(CC)CCC1; Ea = 53 kcal/mol   ΔE -35 kcal/mol